CSCN with 9 partners: lowest calculated barriers found (gas phase, no zero-point energy; reactants and products apart; closed-shell steps only; machine-learned potential, ±0.6 kcal/mol)

| partner | products | barrier (kcal/mol) | reaction energy (kcal/mol) |
|---|---|---|---|
| methyl azide | CN[N+](=[N-])NCSC | 53.4 | 28.7 |
| silane | CSCN[SiH3].[H][H] | 44.7 | -6.0 |
| methyl vinyl ether | COC(C)NCSC | 56.6 | -19.6 |
| hydrogen chloride | C=N.CS.Cl | 14.1 | 22.5 |
| acetic acid | CSCNC(C)(O)O | 39.7 | 3.4 |
| 1,3-butadiene | C=CCCNCSC | 51.6 | -13.4 |
| trimethylphosphine | C.CSCNP(C)C | 86.5 | -6.4 |
| nitrone | CSCNCN(C)O | 22.0 | -14.9 |
| formonitrile oxide | CSCN/C=N\O | 19.5 | -32.2 |